Calculated reactions, lowest barriers found (gas phase, no zero-point energy; closed-shell steps only)

Reactant: O=C1C[C@@H]2C[C@@H](O2)S1
Product: O=C(S)CC1C=CO1
Barrier: 57.9 ± 0.6 kcal/mol
Reaction energy: +22.0 ± 0.6 kcal/mol

Reactant: O=C1C[C@@H]2C[C@@H](O2)S1
Product: C=CCC(=O)SC=O
Barrier: 58.5 ± 0.6 kcal/mol
Reaction energy: -2.1 ± 0.6 kcal/mol

Reactant: O=C1C[C@@H]2C[C@@H](O2)S1
Product: C=CSC(=O)CC=O
Barrier: 60.6 ± 2.1 kcal/mol
Reaction energy: +1.3 ± 0.6 kcal/mol

Reactant: O=C1C[C@@H]2C[C@@H](O2)S1
Product: O=C1C=CCC(O)S1
Barrier: 61.1 ± 0.6 kcal/mol
Reaction energy: -13.2 ± 0.6 kcal/mol

Reactant: O=C1C[C@@H]2C[C@@H](O2)S1
Product: OC(=S)CC1C=CO1
Barrier: 61.1 ± 0.6 kcal/mol
Reaction energy: +24.2 ± 0.6 kcal/mol

Reactant: O=C1C[C@@H]2C[C@@H](O2)S1
Product: OC1=C[C@@H]2C[C@@H](O2)S1
Barrier: 70.5 ± 0.6 kcal/mol
Reaction energy: +19.9 ± 0.6 kcal/mol